Computed reactions, easiest found (gas phase, no zero-point energy; products apart; closed-shell steps only; machine-learned potential, ±0.6 kcal/mol)

Start: O=[N+]([O-])NC1CCCC1
- [O-]/[N+](O)=N\C1CCCC1: ΔE = +7 kcal/mol   Ea = 38 kcal/mol
- N=C1CCCC1.O=NO: ΔE = -2 kcal/mol   Ea = 52 kcal/mol
- N=[N+]([O-])OC1CCCC1: ΔE = +12 kcal/mol   Ea = 70 kcal/mol

Start: O=[N+]([O-])O[C@H]1CCC[C@H]1C1CC1
- O=C1CCCC1C1CC1.O=NO: ΔE = -23 kcal/mol   Ea = 45 kcal/mol